Calculated reactions and barriers (gas phase, no zero-point energy; products apart; closed-shell steps only; machine-learned potential)

reactant: COC(=[CH2:1])[C:2](C)(C)[CH2:3][CH3:4]
product: COC([CH3:1])=[C:2](C)C.[CH2:3]=[CH2:4]
bonds: broken C2-C3, C4-H5; formed C1-H5
reaction energy: 124 ± 2 kJ/mol
barrier: 255 ± 2 kJ/mol

reactant: CCC(C)(C)[C:2](=[CH2:1])[O:3]C
product: CCC(C)(C)[C:2]#[CH:1].C[OH:3]
bonds: broken C1-H4, C2-O3; formed O3-H4
reaction energy: 143 ± 2 kJ/mol
barrier: 348 ± 2 kJ/mol

reactant: C=[C:1](OC)[C:2](C)(C)[CH2:3]C
product: C=[CH:1]OC.C[C:2](C)=[CH:3]C
bonds: broken C1-C2, C3-H4; formed C1-H4
reaction energy: 106 ± 2 kJ/mol
barrier: 473 ± 2 kJ/mol

reactant: CO[C:2](C(C)(C)C[CH3:3])=[CH2:1]
product: CO[CH:2]1C(C)(C)C[CH2:3][CH2:1]1
bonds: broken C3-H4; formed C1-C3, C2-H4
reaction energy: -43 ± 2 kJ/mol
barrier: 505 ± 2 kJ/mol

reactant: F[CH:1]1C[N:2]1[CH2:3][Cl:4]
product: F[CH:1](C[N:2]=[CH2:3])[Cl:4]
bonds: broken C1-N2, C3-Cl4; formed C1-Cl4
reaction energy: -49 ± 2 kJ/mol
barrier: 249 ± 2 kJ/mol

reactant: F[CH:1]1[CH2:2][N:3]1CCl
product: F/[C:1]([CH3:2])=[N:3]\CCl
bonds: broken C1-H4, C2-N3; formed C2-H4
reaction energy: -102 ± 2 kJ/mol
barrier: 256 ± 9 kJ/mol

reactant: FC1[CH2:1][N:2]1[CH2:3][Cl:4]
product: FC([CH2:1][Cl:4])[N:2]=[CH2:3]
bonds: broken C1-N2, C3-Cl4; formed C1-Cl4
reaction energy: -64 ± 2 kJ/mol
barrier: 257 ± 2 kJ/mol

reactant: FC1[CH2:1][N:2]1[CH2:3]Cl
product: FC([CH3:1])/[N:2]=[CH:3]/Cl
bonds: broken C1-N2, C3-H4; formed C1-H4
reaction energy: -91 ± 2 kJ/mol
barrier: 262 ± 2 kJ/mol

reactant: FC1N([CH2:2][Cl:3])[CH2:1]1
product: F[C@H]1N2[C@H:1]1[CH2:2]2.[ClH:3]
bonds: broken C1-H4, C2-Cl3; formed C1-C2, Cl3-H4
reaction energy: 116 ± 2 kJ/mol
barrier: 283 ± 2 kJ/mol

reactant: ClCN1[CH:2]([F:1])[CH2:3]1
product: ClCN1[CH:2]=[CH:3]1.[FH:1]
bonds: broken F1-C2, C3-H4; formed F1-H4
reaction energy: 228 ± 2 kJ/mol
barrier: 341 ± 2 kJ/mol

reactant: O=CC1=C[NH:1][CH:2]1O
product: O=C/C(C=[NH:1])=[CH:2]\O
bonds: broken N1-C2
reaction energy: -108 ± 2 kJ/mol
barrier: 49 ± 2 kJ/mol

reactant: C(=[O:1])[C:2]1=CN[CH:3]1[OH:4]
product: C(N[CH:3]=[O:4])=[C:2]=C[OH:1]
bonds: broken C2-C3, O4-H5; formed O1-H5
reaction energy: -33 ± 2 kJ/mol
barrier: 173 ± 2 kJ/mol

reactant: N[C@@H:1]([OH:2])[C@@H:3](O)N=[O:4]
product: N[CH:1]=[O:2].O/[CH:3]=N\[OH:4]
bonds: broken C1-C3, O2-H5; formed O4-H5
reaction energy: -77 ± 2 kJ/mol
barrier: 87 ± 2 kJ/mol

reactant: O[C@H:2]([NH2:1])[C@@H:3](O)N=[O:4]
product: O/[CH:3]=N/[OH:4].O[CH:2]=[NH:1]
bonds: broken N1-H5, C2-C3; formed O4-H5
reaction energy: -14 ± 2 kJ/mol
barrier: 119 ± 2 kJ/mol

reactant: O[C@H:2]([NH2:1])[C@@H:3](O)N=[O:4]
product: O/[CH:3]=N\[OH:4].O[CH:2]=[NH:1]
bonds: broken N1-H5, C2-C3; formed O4-H5
reaction energy: -32 ± 2 kJ/mol
barrier: 137 ± 2 kJ/mol

reactant: N[C@@H](O)[C@@H:1]([OH:2])[N:3]=[O:4]
product: NC(O)[C:1](=[O:2])[NH:3][OH:4]
bonds: broken C1-H5, O2-H6; formed N3-H5, O4-H6
reaction energy: -112 ± 2 kJ/mol
barrier: 151 ± 2 kJ/mol

reactant: O=N[C@H](O)[C@@H:2]([NH2:1])[OH:3]
product: O=NC(O)[CH:2]=[O:3].[NH3:1]
bonds: broken N1-C2, O3-H4; formed N1-H4
reaction energy: 71 ± 2 kJ/mol
barrier: 173 ± 2 kJ/mol

reactant: O=N[C@H](O)[C@@H:2]([NH2:1])[OH:3]
product: O=NC(O)[CH:2]=[NH:1].[OH2:3]
bonds: broken N1-H4, C2-O3; formed O3-H4
reaction energy: 68 ± 2 kJ/mol
barrier: 262 ± 2 kJ/mol